[1,5] shift of a group: 12 computed examples (gas phase, electronic energies; closed-shell steps only; from a machine-learned potential)

barrier, reaction energy in kcal/mol
C=C(C)/C(=C\OC=O)P(C)O | C/C(CC=O)=C(/C=O)P(C)O | 38.1 ± 0.8 | 1.1 ± 0.8
C=C/C(=C\C(C)N)CCC | CC/C=C(\C=C\N)CCC | 64.7 ± 0.7 | -4.5 ± 0.7
C/N=N/C1=C(C)C(Cl)C=C1 | C/N=N/C1=CC=CC1(C)Cl | 33.3 ± 0.7 | 4.1 ± 0.7
C=C(C)C1=CC=C2SCC21 | C=C(C)[C@]12C=CC(=S)[C@H]1C2 | 41.0 ± 2.1 | -5.8 ± 0.7
C/C=C(C)/C=C\OCC | CCC(C)/C(C)=C\C=O | 57.5 ± 0.4 | -15.9 ± 0.4
CC(=S)C[C@H]1S[C@@H]1F | CC1=[S+][C@@H](F)[C@H]([S-])C1 | 33.1 ± 0.6 | 28.8 ± 2.1
C=C1COC=N1 | O=CN=C1CC1 | 53.5 ± 0.4 | 26.6 ± 0.5
CO/C=C(/CN)C(C)=S | CS/C(C)=C(\C=O)CN | 52.1 ± 0.6 | -13.5 ± 0.6
CN1CCC(=S)C1=C=C(O)Cl | CN1CCC(SO)=C1C#CCl | 61.8 ± 0.8 | 19.4 ± 0.8
CCC/C(C)=C(/CC)C(=O)O | C=C(C)/C(CC)=C(/O)OCC | 79.5 ± 2.0 | 35.6 ± 0.4
C=C1N=C(CC)C(C)N1 | C/C=C(CC)/N=C1/CN1 | 81.2 ± 0.7 | 44.8 ± 0.6
C=c1ocn/c1=C\Cl | C=C1/C(=N\C=O)C1Cl | 64.3 ± 0.6 | 43.1 ± 0.6